Loss of hydrogen bromide: 6 computed examples (electronic energies, gas phase; products apart; closed-shell steps only; ±3 kJ/mol)

reaction energy, barrier in kJ/mol
- O=C1C=CCC(Br)C1=O → Br.O=C1C=CC=CC1=O: 58, 233
- C[C@@H]1[C@](C)(Br)CO[Si]1(C)C → Br.C=C1CO[Si](C)(C)C1C: 96, 176
- NCO/N=C/C(F)CBr → Br.C=C(F)/C=N/OCN: 68, 291
- CCCC(Br)(CO)OC → Br.CCC/C(=C\O)OC: 95, 146
- CC#CC(Br)(CS)ON → Br.C=C=C=C(CS)ON: 119, 165
- CC1C/C1=C(/Cl)C(=O)Br → Br.CC1C=C1C(Cl)=C=O: 196, 231